Calculated relative energies of isomers, kcal/mol (electronic energies, gas phase; best shapes found; ±0.6 kcal/mol)

| isomer | energy |
|---|---|
| C/C=C/C(=O)CCC(=O)C(=O)O | 0.0 |
| O=C(O)C(=O)CCC(=O)C1CC1 | 7.5 |
| C=C/C=C(\O)CCC(=O)C(=O)O | 9.7 |

| isomer | energy |
|---|---|
| FCc1cccc(CCl)c1 | 0.0 |
| F/C=C1\C=CCC(CCl)=C1 | 23.9 |
| FCC1=C/C(=C/Cl)C=CC1 | 24.1 |

| isomer | energy |
|---|---|
| CCC(=O)CCC(=O)OC | 0.0 |
| CC/C(O)=C/CC(=O)OC | 9.4 |
| CO[C@]1(O)CCC(=O)[C@@H]1C | 10.4 |
| C/C=C1/CCC(O)(OC)O1 | 19.9 |
| CCC1(O)CC=C(OC)O1 | 24.8 |
| CCC(=O)C/C=C(/O)OC | 30.2 |

| isomer | energy |
|---|---|
| N#CC#Cc1ccoc1 | 0.0 |
| N#CC#CC1=CC(=O)C1 | 19.4 |
| N#CC#CC1C=CC1=O | 23.4 |
| N#CC#CC1=CC1C=O | 49.8 |
| N#CC#CC1=C(O)C=C1 | 60.4 |
| N#CC#CC1=C[C@H]2O[C@@H]12 | 65.1 |

| isomer | energy |
|---|---|
| COc1cccc(CCl)c1 | 0.0 |
| C=C1C=CC(Cl)C(OC)=C1 | 24.0 |
| COC1=CC=C=C(CCl)C1 | 72.5 |

| isomer | energy |
|---|---|
| O=C(Cl)CCC(=O)B(O)O | 0.0 |
| O=C(Cl)C/C=C(/O)B(O)O | 3.4 |
| OB(O)C1=CCC(O)(Cl)O1 | 6.1 |
| O=C(C/C=C(/O)Cl)B(O)O | 18.8 |